Easiest calculated reactions found for COC(=O)/C=C/C(C)=O, by partner (gas phase, no zero-point energy; relative to separate molecules; from a machine-learned potential)

ozone: COC(=O)[C@@H]1OOO[C@H]1C(C)=O, barrier 3.3 ± 0.5 kcal/mol, ΔE -49.9 ± 0.5 kcal/mol
isoprene: COC(=O)[C@@H]1CC=C(C)C[C@H]1C(C)=O, barrier 15.2 ± 0.6 kcal/mol, ΔE -44.9 ± 0.6 kcal/mol
phosphoric acid: COC(=O)C(/C=C(/C)O)OP(=O)(O)O, barrier 20.5 ± 1.0 kcal/mol, ΔE -5.2 ± 1.0 kcal/mol
hydrogen sulfide: CO/C(O)=C/C(S)C(C)=O, barrier 27.1 ± 0.7 kcal/mol, ΔE +5.2 ± 0.7 kcal/mol
silane: COC(=O)C/C=C(/C)O[SiH3], barrier 28.6 ± 0.8 kcal/mol, ΔE -39.6 ± 0.7 kcal/mol
furan: COC1=C[C@@H](C(C)=O)[C@H]2OC=C[C@H]2O1, barrier 28.7 ± 0.6 kcal/mol, ΔE +8.8 ± 0.6 kcal/mol